Computed reactions, easiest found (gas phase, electronic energies; products in contact; from a machine-learned potential)

From C=C(C)/C=C\[O-]

| product | barrier (kJ/mol) | reaction energy (kJ/mol) |
|---|---|---|
| C[C-]1C=COC1 | 217 ± 1 | 185 ± 8 |
| C=C(C)C#C[O-].[H][H] | 283 ± 1 | 144 ± 1 |
| C=C(C)/C=[C-]\O | 308 ± 2 | 170 ± 1 |
| C=[C-]/C=C\OC | 404 ± 9 | 277 ± 1 |